Easiest computed reactions found for SC1=CCC1, by partner (gas phase, electronic energies; reactants and products apart; closed-shell steps only; ±0.6 kcal/mol)

- N,N-dimethylvinylamine → C[C@@H]([C@H]1CCC1=S)N(C)C (barrier 16 kcal/mol, reaction energy -27 kcal/mol)
- borane → BC1C=C(S)C1.[H][H] (barrier 16 kcal/mol, reaction energy 0 kcal/mol)
- isoprene → C=C(C)[C@@H](C)[C@H]1CCC1=S (barrier 21 kcal/mol, reaction energy -29 kcal/mol)
- 1,3-butadiene → S[C@@]12CC=CC[C@@H]1CC2 (barrier 21 kcal/mol, reaction energy -45 kcal/mol)
- hydrogen cyanide → N=CC1CCC1=S (barrier 24 kcal/mol, reaction energy -16 kcal/mol)
- phenol → O=C1C=CC=CC1C1(S)CCC1 (barrier 31 kcal/mol, reaction energy -8 kcal/mol)
- hydrogen fluoride → FC1(S)CCC1 (barrier 43 kcal/mol, reaction energy -18 kcal/mol)
- hydrazine → NN[C@@H]1CC[C@H]1S (barrier 45 kcal/mol, reaction energy -25 kcal/mol)